Calculated reactions, lowest barriers found (electronic energies, gas phase; products apart; ±0.03 eV)

Reactions of CCN(C/C(C)=C\CO)NC

| product | barrier (eV) | reaction energy (eV) |
|---|---|---|
| C=C(C)CCO.CC/N=N/C | 1.76 | 0.23 |
| C/C=N/NC.C=C(C)CCO | 2.13 | 0.22 |
| C=CC(=C)CN(CC)NC.O | 3.73 | 0.47 |
| CCN1CC(C)(CCO)N1C | 3.86 | -0.10 |